Computed barriers and reaction energies (gas phase, electronic energies; reactants and products apart; closed-shell steps only; machine-learned potential)

reactant: CC/C([OH:1])=[CH:2]\O
product: CCC(=[O:1])[CH2:2]O
bonds: broken O1–H3; formed C2–H3
reaction energy: -64 ± 1 kJ/mol
barrier: 236 ± 1 kJ/mol

reactant: O/C(=C/[OH:3])[CH2:2][CH3:1]
product: OC(C=[O:3])=[CH2:2].[CH4:1]
bonds: broken C1–C2, O3–H4; formed C1–H4
reaction energy: 8 ± 1 kJ/mol
barrier: 286 ± 1 kJ/mol

reactant: C[CH2:1]/[C:2](=C\O)[OH:3]
product: C[CH3:1].OC=[C:2]=[O:3]
bonds: broken C1–C2, O3–H4; formed C1–H4
reaction energy: 117 ± 1 kJ/mol
barrier: 382 ± 1 kJ/mol

reactant: CC1(C)C[S:3][CH2:2][CH2:1]1
product: CC(C)(C[SH:3])[CH:1]=[CH2:2]
bonds: broken C1–H4, C2–S3; formed S3–H4
reaction energy: 84 ± 2 kJ/mol
barrier: 311 ± 9 kJ/mol

reactant: O[C:1](C1CO1)=[O:2].[PH3:3]
product: O[C:1](C1CO1)([OH:2])[PH2:3]
bonds: broken P3–H4; formed C1–P3, O2–H4
reaction energy: 6 ± 2 kJ/mol
barrier: 228 ± 2 kJ/mol

reactant: O=[C:1](C1CO1)[OH:2].[PH3:3]
product: O=[C:1](C1CO1)[PH2:3].[OH2:2]
bonds: broken C1–O2, P3–H4; formed C1–P3, O2–H4
reaction energy: 34 ± 2 kJ/mol
barrier: 271 ± 2 kJ/mol

reactant: O[C:1](C1CO1)=[O:2].[PH3:3]
product: O[C@@H:1]([C@@H]1CO1)[O:2][PH2:3]
bonds: broken P3–H4; formed C1–H4, O2–P3
reaction energy: -11 ± 2 kJ/mol
barrier: 280 ± 2 kJ/mol

reactant: O[C:1](C1CO1)=[O:2].[PH3:3]
product: O[C@H:1]([C@@H]1CO1)[O:2][PH2:3]
bonds: broken P3–H4; formed C1–H4, O2–P3
reaction energy: -22 ± 2 kJ/mol
barrier: 302 ± 2 kJ/mol

reactant: O=[C:1](C1CO1)[OH:2].[PH3:3]
product: O=[CH:1]C1CO1.[OH:2][PH2:3]
bonds: broken C1–O2, P3–H4; formed C1–H4, O2–P3
reaction energy: 41 ± 2 kJ/mol
barrier: 307 ± 2 kJ/mol

reactant: O=C(C1CO1)[OH:1].[PH3:2]
product: O=C(C1CO1)[O:1][PH2:2].[H:3][H:4]
bonds: broken O1–H3, P2–H4; formed O1–P2, H3–H4
reaction energy: 41 ± 2 kJ/mol
barrier: 310 ± 2 kJ/mol